Loss of acetaldehyde: 10 computed examples (electronic energies, gas phase; closed-shell steps only)

barrier in kcal/mol
C=C(C)C(CC(C)=O)OC → C=C(C)C(=C)OC.CC=O: 74.4 ± 0.4
C[C@@H](Br)O[C@@H](C)N=O → CC(Br)N=O.CC=O: 66.0 ± 0.6
CC(O)C(C)(C)C1=CC1 → CC(C)=C1CC1.CC=O: 40.5 ± 0.4
C#C[C@@]1([C@H](C)O)CS1 → C#CC1CS1.CC=O: 89.7 ± 0.6
CCOC(N=S)[SiH2]C(C)=N → CC(=N)[SiH2]/C=N/S.CC=O: 30.1 ± 2.1
C=CON(CC)C(=C)C → C=C(C)/N=C\C.CC=O: 31.1 ± 2.1
C#C[C@@]1([C@H](C)O)CS1 → C=C=C1CS1.CC=O: 54.0 ± 0.6
C=CC(C=C)CC(C)O → C=CC(C)C=C.CC=O: 89.3 ± 0.4
C=N[C@@](N)(CCCO)[C@H](C)O → C/N=C(\N)CCCO.CC=O: 46.1 ± 0.8
C/C=C(/C)NC(C)=O → C=CC(C)=N.CC=O: 77.5 ± 0.6